Computed barriers and reaction energies (electronic energies, gas phase; relative to separate molecules; machine-learned potential, ±0.6 kcal/mol)

CC(C)CN=[C:1]=[NH:2].[FH:3] → CC(C)C/N=[C:1](/[NH2:2])[F:3] (addition): broken F3-H4; formed C1-F3, N2-H4; energy change -16.9 kcal/mol   barrier 24.3 kcal/mol

CC(C)C[N:1]=[C:2]=N.[FH:3] → CC(C)C[NH:1][C:2](=N)[F:3] (addition): broken F3-H4; formed N1-H4, C2-F3; energy change -19.4 kcal/mol   barrier 28.1 kcal/mol